Calculated reactions, lowest barriers found (gas phase, electronic energies; relative to the pair in contact; products in contact; machine-learned potential)

From C=C(C)c1ccc(C(F)(F)F)cc1.[OH-]

| product | reaction energy (kcal/mol) | barrier (kcal/mol) |
|---|---|---|
| C=C(C)c1[c-]cc(C(F)(F)F)cc1.O | 5.6 ± 1.0 | 6.9 ± 1.0 |
| C=C(C)c1c[c-]c(C(F)(F)F)cc1.O | 4.1 ± 1.0 | 8.3 ± 1.0 |
| C=C(C)C1=CC(O)C(C(F)(F)F)=C[CH-]1 | 1.7 ± 1.0 | 14.2 ± 1.0 |

From C=C/C=C/c1cccs1.[CH2-]C#N

| product | reaction energy (kcal/mol) | barrier (kcal/mol) |
|---|---|---|
| C=CC([CH-]c1cccs1)CC#N | -12.4 ± 0.9 | 6.2 ± 0.8 |
| C=C/C=C/[c-]1cc[c-][s+]1.CC#N | -3.0 ± 0.8 | 7.1 ± 0.8 |
| C=C/C=[C-]/c1cccs1.CC#N | 4.5 ± 0.8 | 12.0 ± 0.9 |
| C=C/[C-]=C/c1cccs1.CC#N | 7.0 ± 0.8 | 14.9 ± 0.9 |

From C/C=C\C=O.C=C[O-]

| product | reaction energy (kcal/mol) | barrier (kcal/mol) |
|---|---|---|
| C=COC(C)/C=C/[O-] | -1.8 ± 0.3 | 5.3 ± 0.3 |
| C=C/C=C\[O-].C=CO | -1.1 ± 0.3 | 10.4 ± 0.3 |
| C=C/C=C/[O-].CC=O | -8.0 ± 0.3 | 14.1 ± 0.3 |

From C=C(C)N.[NH4+]

| product | reaction energy (kcal/mol) | barrier (kcal/mol) |
|---|---|---|
| C=C(C)[NH3+].N | -2.2 ± 0.3 | 0.6 ± 0.3 |
| CC(C)=[NH2+].N | -8.1 ± 0.3 | 6.0 ± 0.4 |

From C=C/C=C\F.C=[NH2+]

| product | reaction energy (kcal/mol) | barrier (kcal/mol) |
|---|---|---|
| FC1C=CC[NH2+]C1 | -38.9 ± 0.5 | 9.6 ± 0.5 |

From C=C/C=C/C=C.C=[NH2+]

| product | reaction energy (kcal/mol) | barrier (kcal/mol) |
|---|---|---|
| C=C[CH+]/C=C/C.C=N | 11.6 ± 0.6 | 15.5 ± 0.6 |
| C=CC=C=CC[NH2+]C | -5.1 ± 0.6 | 38.4 ± 0.6 |

From C=C(C)c1cccs1.[NH4+]

| product | reaction energy (kcal/mol) | barrier (kcal/mol) |
|---|---|---|
| C=C(C)C1=[S+]CC=C1.N | 12.0 ± 0.6 | 16.5 ± 0.6 |

From C/C=C\C(C)=O.C[O-]

| product | reaction energy (kcal/mol) | barrier (kcal/mol) |
|---|---|---|
| C=C([O-])/C=C\C.CO | -13.1 ± 0.3 | 1.7 ± 0.3 |
| CC=C=C(C)[O-].CO | 0.6 ± 0.3 | 5.3 ± 0.3 |
| C/[C-]=C\C(C)=O.CO | 9.7 ± 0.4 | 10.2 ± 0.3 |

From C=C/C=C/COC.[Br-]

| product | reaction energy (kcal/mol) | barrier (kcal/mol) |
|---|---|---|
| C=C/C=C/C[O-].CBr | 44.2 ± 0.6 | 45.9 ± 0.6 |
| C=C/C=C/CBr.C[O-] | 48.8 ± 0.6 | 50.8 ± 0.6 |
| C=C/C=C/C.C=O.[Br-] | 9.0 ± 0.6 | 80.9 ± 2.1 |

From C/C=C\CF.[OH-]

| product | reaction energy (kcal/mol) | barrier (kcal/mol) |
|---|---|---|
| C=CC(C)O.[F-] | -25.2 ± 0.4 | 6.1 ± 0.4 |

From C=CC=C.[OH-]

| product | reaction energy (kcal/mol) | barrier (kcal/mol) |
|---|---|---|
| C=[C-]C=C.O | 7.4 ± 0.2 | 8.9 ± 0.2 |
| O.[CH-]=CC=C | 7.7 ± 0.2 | 9.0 ± 0.2 |
| C=CC([CH2-])O | 12.7 ± 0.2 | 16.9 ± 0.2 |

From C=C/C=C/c1ccco1.[OH-]

| product | reaction energy (kcal/mol) | barrier (kcal/mol) |
|---|---|---|
| C=C/C=[C-]/c1ccco1.O | -0.4 ± 0.4 | 4.1 ± 0.4 |
| C=[C-]/C=C/c1ccco1.O | 3.8 ± 0.4 | 9.8 ± 0.4 |